Calculated reactions (electronic energies, gas phase; closed-shell steps only)

{
  "reactant": "C=NC(C)(CC)NPC",
  "reactions_kcal_mol": [
    {
      "product": "C/N=C(/C)NPC.C=C",
      "barrier": 56.8,
      "error": 0.6,
      "type": "loss of ethylene"
    },
    {
      "product": "C=N.CC/C(C)=N\\PC",
      "barrier": 73.0,
      "error": 2.1
    },
    {
      "product": "CCC1(C)NCP(C)N1",
      "barrier": 76.5,
      "error": 0.6
    },
    {
      "product": "C.C=N/C(CC)=N\\PC",
      "barrier": 95.9,
      "error": 0.7,
      "type": "loss of methane"
    },
    {
      "product": "C.C=N/C(CC)=N/PC",
      "barrier": 97.8,
      "error": 0.6,
      "type": "loss of methane"
    },
    {
      "product": "C=N/C(C)=N\\PC.CC",
      "barrier": 100.3,
      "error": 0.6,
      "type": "loss of ethane"
    }
  ]
}

* * *

{
  "reactant": "C/C=C1\\CNC2C=C2O1",
  "reactions_kcal_mol": [
    {
      "product": "C/C=C1\\CNC=C[C]O1",
      "barrier": 30.9,
      "error": 0.7,
      "type": "ring opening"
    },
    {
      "product": "CC=C=CNC1CC1=O",
      "barrier": 58.2,
      "error": 0.7
    },
    {
      "product": "C=C1C=NC/C(=C\\C)O1",
      "barrier": 65.2,
      "error": 0.6
    },
    {
      "product": "C=C(CC)OC1=CC1=N",
      "barrier": 73.5,
      "error": 0.7
    }
  ]
}